Isomers by computed energy, kJ/mol (gas phase, no zero-point energy; best shapes found; machine-learned potential, ±2 kJ/mol)

isomer,energy
CCC(=S)/N=C/N,0
C/C=C(S)\N=C\N,44
C/C=C(/S)NC=N,60
C[C@H]1C(S)=N[C@H]1N,83
C=C/C(S)=N\CN,97

---

isomer,energy
CCC(C=O)CCN(C)C,0
CN(C)C(O)CC1CCC1,45
C[N+](C)([O-])CCC1CCC1,238

---

isomer,energy
CCC(=[OH+])[C@H]1[BH2-][C@H]1Br,0
BC(Br)/C=C(\O)CC,20
BC(O)(/C=C/Br)CC,56
[BH3-]C(C)C(=[OH+])/C=C/Br,108

---

isomer,energy
C/C=C(/CC)C(O)C=O,0
CCC1(CC)OC1C=O,32
C/C=C(/CC)[C@H]1O[C@H]1O,56
C=C[C@@]1(CC)[C@@H](O)[C@H]1O,83